Reactions found by calculation (gas phase, electronic energies; reactants and products apart; closed-shell steps only; ±0.7 kcal/mol)

C=C[C@@H](O)[C@@:1](C)([F:2])[CH:3](C)C>>C=CC(O)[C:1](C)=[C:3](C)C.[FH:2]
broken C1–F2, C3–H4; formed F2–H4
activation energy 58 kcal/mol, ΔE = 17 kcal/mol

C=C[C@@H:1](O)[C@:2](C)(C(C)C)[F:3]>>C=C/[C:1](O)=[C:2](\C)C(C)C.[FH:3]
broken C1–H4, C2–F3; formed F3–H4
activation energy 62 kcal/mol, ΔE = 10 kcal/mol

CC(C)[C@:3](F)([C@H:2](O)C=[CH2:1])[CH3:4]>>CC(C)[C:3](F)=[CH2:4].O/[CH:2]=C/[CH3:1]
broken C2–C3, C4–H5; formed C1–H5
activation energy 67 kcal/mol, ΔE = 22 kcal/mol

CC(C)[C@](C)(F)[C@@H]([CH:2]=[CH2:1])[OH:3]>>CC(C)[C@](C)(F)[C@H]1[C@H:2]([CH3:1])[O:3]1
broken O3–H4; formed C1–H4, C2–O3
activation energy 69 kcal/mol, ΔE = 7 kcal/mol

C=[CH:1][C@H:2]([C@@](C)(F)C(C)C)[OH:3]>>C=[C:1]=[CH:2]C(C)(F)C(C)C.[OH2:3]
broken C1–H4, C2–O3; formed O3–H4
activation energy 83 kcal/mol, ΔE = 23 kcal/mol

C=[CH:1][C@H:2]([C@@](C)(F)C(C)C)[OH:3]>>C=[CH2:1].CC(C)C(C)(F)[CH:2]=[O:3]
broken C1–C2, O3–H4; formed C1–H4
activation energy 89 kcal/mol, ΔE = 17 kcal/mol

BrC(=[O:1])[SH:2].O=N[C@H]1C[C@@H]1O>>BrC([OH:1])=[S:2].O=N[C@H]1C[C@@H]1O
broken S2–H3; formed O1–H3
activation energy 18 kcal/mol, ΔE = 9 kcal/mol

O=N[C@H]1C[C@@H]1[OH:3].S[C:2](Br)=[O:1]>>O=N[C@H]1C[C@@H]1[O:3][C@:2](S)(Br)[OH:1]
broken O3–H4; formed O1–H4, C2–O3
activation energy 44 kcal/mol, ΔE = 2 kcal/mol

O[C@H]1C[C@@H:4]1N=[O:3].S[C:2](Br)=[O:1]>>O[C@H]1C/[C:4]1=N\[O:3][C@:2](S)(Br)[OH:1]
broken C4–H5; formed O1–H5, C2–O3
activation energy 50 kcal/mol, ΔE = 5 kcal/mol